Addition, calculated barrier and reaction energy (gas phase, no zero-point energy; relative to separate molecules; closed-shell steps only)

(barrier, reaction energy; kJ/mol)
C=CN(C)C.NCC=O → CC(C(=O)CN)N(C)C: 242 ± 3, -103 ± 3
O=CCc1cccs1.[SiH4] → [SiH3]OCCc1cccs1: 140 ± 3, -176 ± 3
CC(=O)c1ccncc1.F → CC(=O)C1=CC=NC(F)C1: 262 ± 3, 61 ± 3
C=CC=C.COC(C)=O → C=C=CCOC(C)OC: 300 ± 2, 122 ± 2
CNNC(C)=S.ClCC1=CC1 → CN/N=C(/C)SC1(CCl)CC1: 120 ± 3, -180 ± 3
C#CCC=O.CCO → C#CCC(O)OCC: 121 ± 1, -70 ± 1
CC(=O)CCO.O=CO → CC(=O)CCOC(O)O: 180 ± 2, 0 ± 2
C=P.O=CCB(O)O → CPO/C=C/B(O)O: 125 ± 2, -109 ± 2
C=CC=C.CC(=O)C(F)F → C=CC(C)OC(C)=C(F)F: 191 ± 3, 14 ± 3
C=C1CC1(C)F.O[C@@H]1C[C@@H]1SS → C[C@@]1(SS[C@H]2C[C@H]2O)C[C@@]1(C)F: 144 ± 4, -161 ± 4
C#CC(=N)OC.CC[Si](C)(C)S → COC(N)=C=CC(C)[Si](C)(C)S: 305 ± 4, -60 ± 4
CN(C)CC=O.c1ccncc1 → CN(C)CC(=O)C1C=CCC=N1: 224 ± 4, 21 ± 4
C=CC(=C)C.COCC=O → C=C=C(C)COCCOC: 231 ± 2, 39 ± 2
CC(=O)C(=O)O.P → CC(O)(P)C(=O)O: 190 ± 2, -59 ± 2
C=CC(C)=O.Oc1ccccc1 → C=C=C(C)OC1C=C(O)C=CC1: 327 ± 2, 176 ± 2